Calculated reaction energies (electronic energies, gas phase; relative to separate molecules; products apart, ions in contact; closed-shell steps only; from a machine-learned potential)

product, reaction energy (kJ/mol)

**BPC1OS1.COC(S)CCl**
COC(CCl)[SH+][BH2-]/P=C/OS	-66 ± 3

**N=C(O)NC(=O)ON**
NOC(=O)NC(N)=O	-61 ± 2
N#CO.N=C(O)ON	195 ± 2
N=C=O.NOC(N)=O	18 ± 2
N=C(O)/N=C(/O)ON	96 ± 2
N=C=NC(=O)ON.O	128 ± 2

**CNP1CCSCO1**
C/N=P/CCSCO	136 ± 2
C1=POCSC1.CN	139 ± 2
CN/P=C/CSCO	124 ± 2
CNPCCSC=O	82 ± 2
C=CP(NC)OCS	78 ± 2
CCSCO/P=N\C	59 ± 2
CNP1OCSC1C	-18 ± 2
CNP(/C=C\S)OC	80 ± 2

**Cn1ccc[n+]1-c1nonc1[O-]**
Cn1cccn1.N#CC(=O)N=O	11 ± 4

**CC(C)(Br)CCl.CCOONC**
CC(C)=CCl.CCOO[NH2+]C.[Br-]	22 ± 4

**C/C=C/C#CS**
C/C=C/C=C=S	-57 ± 2
SC#CC1CC1	39 ± 2
C=CC=C=CS	4 ± 2